Loss of hydrogen sulfide, calculated (electronic energies, gas phase; products apart; closed-shell steps only; ±0.5 kcal/mol)

barrier, reaction energy in kcal/mol
NC(CS)C(=O)O → C=C(N)C(=O)O.S: 72, 14
CC=C=C(CS)OC → C=C(C#CC)OC.S: 59, 17
CCC#C[C@@](C)(O[SiH3])[C@@H](C)S → C=CC(C)(C#CCC)O[SiH3].S: 73, 23
CC(N)S → CC=N.S: 40, 17
C/C=N/C(C)(S)CCC → C=C(CCC)/N=C/C.S: 50, 19
N#CCC(N)S → N#CCC=N.S: 47, 19